Computed reactions, easiest found (gas phase, electronic energies; reactants and products apart)

Reactions of C1=CCC=C1.CC(=O)OC(=O)CC1CC1

| product | reaction energy (kcal/mol) | barrier (kcal/mol) | kind |
|---|---|---|---|
| CC(=O)O/C(=C\C1CC1)OC1CC=CC1 | 5.8 ± 0.6 | 44.5 ± 0.6 | addition |
| O=C(CC1C=CCC1)OC(=O)CC1CC1 | -18.7 ± 0.6 | 52.2 ± 0.6 | addition |
| CC(=O)OC(CC1CC1)OC1C=CC=C1 | 3.7 ± 0.6 | 55.9 ± 0.7 | addition |
| CC(=O)OC(=O)CC1(C2C=CCC2)CC1 | -20.1 ± 0.6 | 64.8 ± 0.6 | addition |

Reactions of C=[N+]=[N-].COCC(=O)OC(C)=O

| product | reaction energy (kcal/mol) | barrier (kcal/mol) | kind |
|---|---|---|---|
| COCC1(OC(C)=O)N=NCO1 | -19.1 ± 0.8 | 19.9 ± 0.9 | [3+2] cycloaddition |
| COCC(=O)OC1(C)N=NCO1 | -16.6 ± 0.8 | 22.3 ± 0.8 | [3+2] cycloaddition |

Reactions of C=[N+]=[N-].CC(=O)OC(=O)CO

| product | reaction energy (kcal/mol) | barrier (kcal/mol) | kind |
|---|---|---|---|
| CC(=O)OC1(CO)N=NCO1 | -19.2 ± 0.8 | 18.6 ± 0.8 | [3+2] cycloaddition |
| CC1(OC(=O)CO)N=NCO1 | -19.3 ± 0.8 | 19.0 ± 0.8 | [3+2] cycloaddition |

Reactions of C=[N+]=[N-].CC(=O)OC(=O)Cc1ccc(Cl)cc1

| product | reaction energy (kcal/mol) | barrier (kcal/mol) | kind |
|---|---|---|---|
| CC(=O)OC(=O)CC1=CC=C(Cl)[C@H]2N=NC[C@@H]12 | -5.7 ± 1.2 | 25.0 ± 1.2 | [3+2] cycloaddition |

Reactions of CC(=O)OC(=O)CC(F)F.CNC

| product | reaction energy (kcal/mol) | barrier (kcal/mol) | kind |
|---|---|---|---|
| CN(C)C(C)(O)OC(=O)CC(F)F | -12.1 ± 0.9 | 25.4 ± 0.9 | addition |
| CC(=O)OC(=O)N(C)C.CC(F)F | -15.7 ± 0.9 | 60.0 ± 0.9 |  |
| CCC(F)F.CNC(=O)OC(C)=O | -19.0 ± 0.9 | 100.8 ± 2.2 |  |

Reactions of CC(=O)OC(=O)CC#N.CNC

| product | reaction energy (kcal/mol) | barrier (kcal/mol) | kind |
|---|---|---|---|
| CC(=O)OC(=O)CC(=N)N(C)C | -15.8 ± 0.8 | 46.8 ± 0.8 | addition |

Reactions of C#CCC(=O)OC(C)=O.CNC

| product | reaction energy (kcal/mol) | barrier (kcal/mol) | kind |
|---|---|---|---|
| C#CCC(=O)O.CC(=O)N(C)C | -15.5 ± 0.8 | 7.8 ± 0.8 |  |

Reactions of CC(=O)OC(=O)C[SiH3].CNC

| product | reaction energy (kcal/mol) | barrier (kcal/mol) | kind |
|---|---|---|---|
| CC(=O)O.CN(C)C(=O)C[SiH3] | -18.1 ± 0.8 | 0.9 ± 0.8 |  |
| CC(=O)OC(=O)C[SiH2]N(C)C.[H][H] | -7.9 ± 0.8 | 33.0 ± 0.8 |  |

Reactions of CC(=O)OC(=O)CF.CNC

| product | reaction energy (kcal/mol) | barrier (kcal/mol) | kind |
|---|---|---|---|
| CN(C)C(C)(O)OC(=O)CF | -13.5 ± 0.8 | 25.4 ± 0.8 | addition |
| CNCC(C)(O)OC(=O)CF | -14.1 ± 0.8 | 80.1 ± 0.8 | addition |

Reactions of CC(=O)OC(C)=O.CNC

| product | reaction energy (kcal/mol) | barrier (kcal/mol) | kind |
|---|---|---|---|
| CC(=O)N(C)C.CC(=O)O | -16.8 ± 0.7 | 10.0 ± 0.7 |  |
| CNC(C)(OC)OC(C)=O | -3.7 ± 0.7 | 63.3 ± 0.7 |  |
| CNCC(C)(O)OC(C)=O | -13.5 ± 0.7 | 79.2 ± 0.7 | addition |

Reactions of CC(=O)OC(=O)CN.CNC

| product | reaction energy (kcal/mol) | barrier (kcal/mol) | kind |
|---|---|---|---|
| CN(C)C(C)(O)OC(=O)CN | -11.6 ± 0.8 | 25.9 ± 0.8 | addition |

Reactions of CBC.CC(=O)OC(=O)C[SiH3]

| product | reaction energy (kcal/mol) | barrier (kcal/mol) | kind |
|---|---|---|---|
| CB(C)OC(C)=O.O=CC[SiH3] | -33.6 ± 0.8 | 11.2 ± 0.8 |  |